Calculated barriers (gas phase, no zero-point energy)

Reactions of C[C@]1(Cl)C(=S)C[C@]12NCS2
  C/C(Cl)=C(\S)CC1=NCS1   barrier 91 ± 3 kJ/mol
  C=C(S)C(C)(Cl)C1=NCS1   barrier 105 ± 3 kJ/mol
  C=[NH+][C@@]1([S-])CC(=S)[C@]1(C)Cl   barrier 144 ± 3 kJ/mol  (ring opening)

Reactions of C=C=C(O)SCN(O)C=C
  C=C=C(O)SC/[N+]([O-])=C/C   barrier 138 ± 3 kJ/mol  ([1,4] hydrogen shift)
  C=C1CCN(O)CSC1=O   barrier 163 ± 3 kJ/mol
  C=C=C=O.C=CN(O)CS   barrier 219 ± 3 kJ/mol
  C=C=C(O)S/C=N\C=C.O   barrier 259 ± 3 kJ/mol  (loss of water)

Reactions of C[C@H](O)C[C@@H](Br)CN
  Br.CC(O)/C=C/CN   barrier 229 ± 2 kJ/mol  (loss of hydrogen bromide)
  C/C=C\C(Br)CN.O   barrier 295 ± 2 kJ/mol  (loss of water)
  C=CCC(Br)CN.O   barrier 300 ± 2 kJ/mol  (loss of water)
  C.NCC(Br)CC=O   barrier 379 ± 2 kJ/mol  (loss of methane)
  CC(Br)CN.CC=O   barrier 382 ± 2 kJ/mol  (loss of acetaldehyde)

Reactions of C[BH2-]O/C(CCCO)=[O+]\C
  BOC(C)(CCCO)OC   barrier 139 ± 3 kJ/mol  ([1,3] shift of a group)
  C.CBOC(=O)CCCO   barrier 225 ± 3 kJ/mol  (loss of methane)
  C=CC/C(O[BH2-]C)=[O+]/C.O   barrier 290 ± 3 kJ/mol  (loss of water)
  C/[O+]=C(/CCCO)[BH-](C)O   barrier 361 ± 9 kJ/mol

Reactions of C=C=C=CC1=CPCN1
  C=C=C=C[C-](C=P)[NH+]=C   barrier 157 ± 3 kJ/mol  (ring opening)

Reactions of BC(C)(F)C(=O)CC
  CCC(=O)C(C)BF   barrier 86 ± 2 kJ/mol
  BC(=C)F.CCC=O   barrier 306 ± 2 kJ/mol
  C=C(F)[BH2-]/[O+]=C\CC   barrier 308 ± 2 kJ/mol

Reactions of C=C[C@]1(C)N[C@H](C)N1CCl
  C=C/C(C)=[NH+]\C(C)N=C.[Cl-]   barrier 169 ± 3 kJ/mol  (loss of chloride)
  C=CC(C)(N=C)/[NH+]=C\C.[Cl-]   barrier 214 ± 3 kJ/mol  (loss of chloride)
  C/C=N\CCl.C=CC(C)=N   barrier 232 ± 3 kJ/mol  (retro-[2+2] cycloaddition)

Reactions of CN1CC1=C=N
  C=C(C#[NH+])[N-]C   barrier 139 ± 2 kJ/mol  (ring opening)
  C=NCC#CN   barrier 195 ± 2 kJ/mol
  C=NCC=C=N   barrier 228 ± 9 kJ/mol